Computed reactant, transition state and product (gas phase, electronic energies; machine-learned potential, ±2 kJ/mol)

C/C(=N\O)C(C)Br → Br.C=C/C(C)=N/O (loss of hydrogen bromide)

Start (Å)
C 1.79 -0.01 -0.61
C 0.42 -0.19 -0.04
N 0.10 -1.16 0.73
O 1.18 -2.01 0.95
C -0.65 0.81 -0.33
C -1.94 0.64 0.43
Br -1.02 0.73 -2.27
H 2.10 -0.91 -1.13
H 1.80 0.83 -1.31
H 2.51 0.17 0.19
H 0.80 -2.69 1.51
H -0.25 1.81 -0.20
H -1.75 0.71 1.50
H -2.65 1.42 0.14
H -2.39 -0.33 0.23

Saddle point (Å), 211 kJ/mol above the start
C 1.75 0.16 -0.58
C 0.50 -0.00 0.21
N 0.32 -0.92 1.11
O 1.42 -1.72 1.22
C -0.63 0.87 0.03
C -1.95 0.57 0.41
Br -1.40 -0.37 -2.50
H 1.89 -0.72 -1.21
H 1.69 1.04 -1.21
H 2.62 0.23 0.08
H 1.17 -2.34 1.91
H -0.45 1.78 -0.53
H -2.09 -0.25 1.10
H -2.64 1.40 0.47
H -2.13 0.09 -0.70

Product (Å), 81 kJ/mol from the start
C 1.62 0.15 -0.55
C 0.46 0.05 0.39
N 0.36 -0.86 1.29
O 1.45 -1.73 1.24
C -0.65 1.02 0.29
C -1.91 0.76 0.65
Br -1.44 -0.86 -2.92
H 1.67 -0.73 -1.18
H 1.54 1.03 -1.18
H 2.56 0.19 0.01
H 1.26 -2.33 1.96
H -0.39 1.99 -0.12
H -2.19 -0.21 1.03
H -2.67 1.52 0.56
H -1.59 -0.19 -1.67

Bond lengths, start to saddle to product (Å; atoms in order): C5–Br7 1.97, 2.92, 3.80; C6–H15 1.09, 1.22, 2.53; Br7–H15 3.04, 1.99, 1.42